Loss of carbon dioxide, calculated (electronic energies, gas phase; products apart; closed-shell steps only; machine-learned potential, ±0.03 eV)

(barrier, reaction energy; eV)
O=C1OC2C=C1ON2>>N=CC=C=O.O=C=O  0.45  -5.51
C=CC(C)(NOC)C(=O)O>>C/C=C(\C)NOC.O=C=O  1.96  -0.43
CC(F)PC(=O)O>>CC(F)P.O=C=O  2.22  -0.23
CSSC#CC(=O)O>>C#CSSC.O=C=O  2.61  -0.28
C=CC(C)(NOC)C(=O)O>>C=CC(C)NOC.O=C=O  3.36  -0.28